Isomers by computed energy, kcal/mol (gas phase, electronic energies; best shapes found)

CC1COC=C(N=S)O1  0
C/C=C/OCC(=O)N=S  12 ± 2
C=C(N=S)OC(C)C=O  14 ± 2
C/C=C/O/C=C(\[O-])[NH+]=S  17 ± 2
C[C@H]1OC2=NS[C@@H]1OC2  23 ± 2

CCC1=C[C@](C)(Cl)O[C@H]1C  0
CCC1=C[C@](C)(Cl)O[C@@H]1C  0
CC[C@]1(/C=C(\C)Cl)O[C@H]1C  26 ± 1
CCC1=C([C@H](C)Cl)O[C@H]1C  28 ± 1
CCC(=C=C(C)Cl)C(C)O  30 ± 1

C=C(Br)/N=C(/O)CS  0
C[C@]1(Br)N=C(O)[C@@H]1S  1 ± 1
C/C(Br)=N\C(O)=C\S  2 ± 1
CC(Br)/N=C(\[O-])C=[SH+]  35 ± 1

CCC(=S)CC(=S)CO  0
CCC1CC(=S)COS1  3 ± 1
CCC1CC(S)=COS1  5 ± 1
C=C(S)COS/C=C\C  24 ± 1
C/C=C/CC(=S)COS  25 ± 1

C[C@H]1[C@H]2N=CN[C@@H]1C2=O  0
C=CC1NCN=CC1=O  0
C[C@@H]1[C@@H]2N=CN3[C@H]1[C@]23O  23 ± 1

CN[C@H]1OCC[C@]1(N)Cl  0
C[C@H]1NOCC[C@]1(N)Cl  23 ± 1
C=C[C@](N)(Cl)[C@@H](C)NO  38 ± 1
C=CC(N)(Cl)CCON  44 ± 1

CCOC1=NCSN(C)C1  0
CCO/C(CNC)=N/C=S  3 ± 1
CCOC(/C=N\C)=N/CS  10 ± 1
C=N/C(=C\N(C)S)OCC  31 ± 1

C[C@H]1SC[C@H]2C[C@]1(C)[C@@H](O)S2  0
C[C@H]1SC[C@H](SC=O)C[C@H]1C  2 ± 1
C[C@H]1SC[C@H](S)C[C@]1(C)C=O  10 ± 1